Calculated reactions, lowest barriers found (gas phase, electronic energies; reactants and products apart; from a machine-learned potential, ±0.03 eV)

{"reactant": "C=CN(CN)PC(=C=S)C#N", "reactions_ev": [{"product": "N#CC1=C([S-])CC=[N+](CN)P1", "barrier": 0.7, "reaction_energy": -0.24, "type": "ring closure (ring of 6)"}, {"product": "C=CNPC(=C=S)C#N.C=N", "barrier": 2.35, "reaction_energy": 0.9}, {"product": "NCN1PC2=C=NCC1C2=S", "barrier": 2.7, "reaction_energy": 1.83}]}


{"reactant": "CC1(CN=O)CCCC1", "reactions_ev": [{"product": "C=NO.CC1=CCCC1", "barrier": 1.87, "reaction_energy": 0.33}, {"product": "C=C1CCCC1.C=NO", "barrier": 2.07, "reaction_energy": 0.48}, {"product": "CC1(/C=N/O)CCCC1", "barrier": 2.61, "reaction_energy": -0.71, "type": "[1,3] hydrogen shift"}]}


{"reactant": "C1[SiH2][C@@H]2S[C@H]12.C=C(N)C(=C)F", "reactions_ev": [{"product": "C/C(F)=C(/N)C[Si@@H]1C[C@H]2S[C@H]21", "barrier": 1.15, "reaction_energy": -1.44, "type": "addition"}, {"product": "C/C(N)=C(/F)C[Si@@H]1C[C@H]2S[C@H]21", "barrier": 1.26, "reaction_energy": -1.41, "type": "addition"}, {"product": "C/C(F)=C(\\N)C[Si@H]1C[C@H]2S[C@H]21", "barrier": 1.74, "reaction_energy": -1.39, "type": "addition"}, {"product": "C/C(N)=C(\\F)C[Si@@H]1C[C@H]2S[C@H]21", "barrier": 1.87, "reaction_energy": -1.34, "type": "addition"}, {"product": "C=C(N)[C@]1(F)C[SiH2][C@@H]2S[C@@H]2C1", "barrier": 2.26, "reaction_energy": -1.97}, {"product": "C/C(F)=C(/N)C[C@@]12C[SiH2][C@@H]1S2", "barrier": 2.32, "reaction_energy": -1.19, "type": "addition"}, {"product": "C/C(F)=C(/N)C[C@]12[SiH2]C[C@H]1S2", "barrier": 2.4, "reaction_energy": -1.15, "type": "addition"}]}


{"reactant": "CC1(Cl)OC=C1CCl", "reactions_ev": [{"product": "C/C(Cl)=C(\\C=O)CCl", "barrier": 1.1, "reaction_energy": -0.97, "type": "ring opening"}, {"product": "CC1=C(CCl)C(Cl)O1", "barrier": 2.64, "reaction_energy": -0.04, "type": "[1,3] shift of a group"}, {"product": "C#CCCl.CC(=O)Cl", "barrier": 3.16, "reaction_energy": 0.39, "type": "retro-[2+2] cycloaddition"}]}